Lowest calculated barriers found (gas phase, electronic energies; relative to separate molecules; products apart, ions in contact; closed-shell steps only)

From C/C=N/N.N/C=C(\O)CN
1. C[C@H](NN)[C@H](N)C(=O)CN; barrier 21.4 ± 0.7 kcal/mol, energy change -16.8 ± 0.7 kcal/mol
2. CCN(N)C(O)(C=N)CN; barrier 42.7 ± 0.7 kcal/mol, energy change -13.9 ± 0.7 kcal/mol

---

From CON(CCl)CN(C)O
1. CN(O)C/N=C/Cl.CO; barrier 59.7 ± 0.6 kcal/mol, energy change -17.2 ± 0.6 kcal/mol
2. C/N=C/N(CCl)OC.O; barrier 63.3 ± 0.6 kcal/mol, energy change -27.5 ± 0.6 kcal/mol
3. C=NCN(CCl)OC.O; barrier 64.2 ± 0.7 kcal/mol, energy change -18.0 ± 0.6 kcal/mol
4. CN(O)/C=N\CCl.CO; barrier 65.2 ± 0.6 kcal/mol, energy change -19.8 ± 0.6 kcal/mol

---

From C=C1C[C@H]2S[C@@H]12.CC1=NCC1F
1. C[C@@]1([C@@]2(C)N=C[C@H]2F)C[C@H]2S[C@H]21; barrier 33.3 ± 0.9 kcal/mol, energy change -25.7 ± 0.8 kcal/mol
2. C[C@@]1(CC2=C[C@H]3S[C@@H]23)NC[C@H]1F; barrier 34.9 ± 0.8 kcal/mol, energy change -10.7 ± 0.8 kcal/mol
3. C=C1[C@H](F)CN1[C@]1(C)C[C@H]2S[C@H]21; barrier 40.9 ± 0.8 kcal/mol, energy change -20.9 ± 0.8 kcal/mol

---

From C=C(SC)[C@H](Cl)CN[C@@H](C)O
1. C=C(SC)C(Cl)CN.CC=O; barrier 42.0 ± 0.8 kcal/mol, energy change +14.8 ± 0.8 kcal/mol
2. C=C(SC)C(Cl)C/N=C\C.O; barrier 54.7 ± 0.8 kcal/mol, energy change +14.1 ± 0.8 kcal/mol
3. C=C(/C=C/NC(C)O)SC.Cl; barrier 57.5 ± 0.8 kcal/mol, energy change +9.5 ± 0.8 kcal/mol
4. C=C([SH+]C)[C-](Cl)CNC(C)O; barrier 79.0 ± 0.8 kcal/mol, energy change +70.9 ± 0.8 kcal/mol
5. C.C=C(SC)C(Cl)CNC=O; barrier 81.4 ± 0.8 kcal/mol, energy change -5.7 ± 0.8 kcal/mol

---

From CCC(S)(NO)C(=C=S)OC
1. CCC([S-])([NH2+]O)C(=C=S)OC; barrier 35.5 ± 0.8 kcal/mol, energy change +13.3 ± 0.8 kcal/mol
2. CC/C(=N/O)C(=C=S)OC.S; barrier 39.9 ± 0.8 kcal/mol, energy change +5.2 ± 0.8 kcal/mol
3. CC[C@]1(S)N(O)[C@]1(C=S)OC; barrier 39.9 ± 2.1 kcal/mol, energy change +4.4 ± 0.8 kcal/mol
4. CC[C@]1(S)NOC(=S)[C@@H]1OC; barrier 54.0 ± 0.8 kcal/mol, energy change -25.8 ± 0.8 kcal/mol
5. CCC(=[SH+])C(=C=S)OC.[NH-]O; barrier 55.2 ± 2.1 kcal/mol, energy change +50.0 ± 2.1 kcal/mol

---

From CC/C(C)=C(/C)C#COC
1. C/C=C(/C)C(C)=C=COC; barrier 45.0 ± 0.4 kcal/mol, energy change -6.7 ± 0.4 kcal/mol
2. C=C(C)C(C)=C=C(C)OC; barrier 75.7 ± 0.4 kcal/mol, energy change -14.1 ± 0.4 kcal/mol

---

From C/C=C(/F)Cl.O=C1OC1(F)S
1. C=C[C@](F)(Cl)[C@]1(O)O[C@@]1(F)S; barrier 38.5 ± 0.8 kcal/mol, energy change -16.8 ± 0.8 kcal/mol

---

From O=C(CO)OCl
1. C=[OH+].O=C=O.[Cl-]; barrier 32.9 ± 2.0 kcal/mol, energy change +28.2 ± 2.0 kcal/mol
2. C=O.OCl.[C-]#[O+]; barrier 55.9 ± 0.4 kcal/mol, energy change +31.8 ± 0.4 kcal/mol
3. O/C=C(/O)OCl; barrier 78.2 ± 0.4 kcal/mol, energy change +23.8 ± 0.4 kcal/mol